Lowest calculated barriers found (gas phase, no zero-point energy; relative to separate molecules; closed-shell steps only; from a machine-learned potential)

Reactions of C/N=N\S.CN1N[SiH]1C
1. CNN(S)[Si]1(C)NN1C; barrier 45.2 ± 2.1 kcal/mol   ΔE = -35.6 ± 0.6 kcal/mol

* * *

Reactions of CC1NC1(F)F.NC1C=CC1=O
1. C=C[C@@H](N)C(=O)N1[C@H](C)C1(F)F; barrier 57.7 ± 0.9 kcal/mol   ΔE = -30.6 ± 0.8 kcal/mol
2. C[C@@H]1N([C@@H]2C[C@H](N)C2=O)C1(F)F; barrier 80.9 ± 0.8 kcal/mol   ΔE = -20.5 ± 0.8 kcal/mol